Calculated reactions (electronic energies, gas phase; products apart; closed-shell steps only)

N[C@@:2]1(C=[CH2:1])CCC[C@@H:3]1[CH3:4] → N/[C:2](=C\[CH3:1])CCC[CH:3]=[CH2:4] (rearrangement): broken C2–C3, C4–H5; formed C1–H5; activation energy 54.7 ± 0.6 kcal/mol   reaction energy +11.7 ± 0.6 kcal/mol

C=C[C@:1]1([NH2:2])CCC[C@@H:3]1C → C=C[C:1]1=[C:3](C)CCC1.[NH3:2] (loss of ammonia): broken C1–N2, C3–H4; formed N2–H4; activation energy 72.8 ± 0.6 kcal/mol   reaction energy +6.4 ± 0.6 kcal/mol

C[C@H]1CCC[C@]1([CH:2]=[CH2:1])[NH2:3] → C[C@H]1CCC[C@@]12[C@@H:2]([CH3:1])[NH:3]2 (rearrangement): broken N3–H4; formed C1–H4, C2–N3; activation energy 80.8 ± 2.1 kcal/mol   reaction energy +7.7 ± 0.6 kcal/mol

C[C@H]1CCC[C@]1([CH:2]=[CH2:1])[NH2:3] → C[C@H]1CCC[C@@]12[C@H:2]([CH3:1])[NH:3]2 (rearrangement): broken N3–H4; formed C1–H4, C2–N3; activation energy 80.9 ± 2.1 kcal/mol   reaction energy +8.3 ± 0.6 kcal/mol

C=C[C@:1]1([NH2:2])CCC[C@@H:3]1C → C=C[C:1](CCC[CH2:3]C)=[NH:2] (rearrangement): broken C1–C3, N2–H4; formed C3–H4; activation energy 97.5 ± 0.6 kcal/mol   reaction energy +7.8 ± 0.6 kcal/mol

N[C@@]1([CH:2]=[CH2:1])CCC[C@@H]1[CH3:3] → N[C@@]12CCC[C@@H]1[CH2:3][CH2:1][CH2:2]2 (rearrangement): broken C3–H4; formed C1–C3, C2–H4; activation energy 103.5 ± 0.7 kcal/mol   reaction energy -18.0 ± 0.6 kcal/mol

C=C[CH:1]1C[CH:2]=C=[N:3]1 → C=C[C@@H:1]1C[C@@H:2]1C#[N:3] ([1,3] shift of a group): broken C1–N3; formed C1–C2; activation energy 11.0 ± 2.1 kcal/mol   reaction energy -65.6 ± 2.1 kcal/mol

C=C[CH:1]1N=C=C[CH2:2]1 → C=C/[CH:1]=N\[C]C=[CH2:2] (ring opening): broken C1–C2; activation energy 19.4 ± 2.1 kcal/mol   reaction energy -24.4 ± 2.1 kcal/mol

C1=[CH:3]C[CH:2](C=[CH2:1])[N:4]=1 → C([CH:3]1C[CH:2]=C[CH2:1]1)#[N:4] ([3,3] sigmatropic shift): broken C2–N4; formed C1–C3; activation energy 30.7 ± 2.1 kcal/mol   reaction energy -88.4 ± 2.1 kcal/mol

C=[CH:1][CH:2]1C[CH:3]=C=[N:4]1 → C=[C:1]=[CH:2]C[CH2:3]C#[N:4] (rearrangement): broken C1–H5, C2–N4; formed C3–H5; activation energy 42.0 ± 2.1 kcal/mol   reaction energy -60.3 ± 2.1 kcal/mol

C(C1C[CH:2]=[C:3]=N1)=[CH2:1] → C1=[CH:1][C@H:2]2C[C@@H]1N=[CH:3]2 (rearrangement): broken C1–H4; formed C1–C2, C3–H4; activation energy 47.3 ± 2.1 kcal/mol   reaction energy -65.7 ± 2.1 kcal/mol

C=C1C[N:1](C)C(C)(C)[CH2:2]1 → C=C1C[NH+:1](C)C(C)(C)[CH-:2]1 (hydrogen shift): broken C2–H3; formed N1–H3; activation energy 65.0 ± 0.7 kcal/mol   reaction energy +53.3 ± 0.7 kcal/mol

C=C1C[N:1](C)[C:2](C)([CH3:3])C1 → C=C(C[NH:1]C)C[C:2](C)=[CH2:3] (rearrangement): broken N1–C2, C3–H4; formed N1–H4; activation energy 67.7 ± 0.6 kcal/mol   reaction energy +14.4 ± 0.6 kcal/mol

C[N:3]1[CH2:2]C(=[CH2:1])C[C:4]1(C)[CH3:5] → C/[N:3]=[C:4](\C)CC([CH2:1][CH3:5])=[CH2:2] (rearrangement): broken C2–N3, C4–C5; formed C1–C5; activation energy 95.0 ± 0.7 kcal/mol   reaction energy +5.1 ± 0.6 kcal/mol

CN1C[C:2](=[CH2:1])CC1(C)[CH3:3] → CN1C[C@@:2]2([CH3:1])C[C@]1(C)[CH2:3]2 (rearrangement): broken C3–H4; formed C1–H4, C2–C3; activation energy 100.2 ± 0.6 kcal/mol   reaction energy +9.7 ± 0.6 kcal/mol

COP(C)[C:1](C)([OH:2])[F:3] → COP(C)[C:1](C)=[O:2].[FH:3] (loss of hydrogen fluoride): broken C1–F3, O2–H4; formed F3–H4; activation energy 39.4 ± 0.6 kcal/mol   reaction energy +10.5 ± 0.6 kcal/mol

CO[P:1]([CH3:2])[C:3](C)(O)[F:4] → CO[P:1]([C:3](C)(O)[CH3:2])[F:4] (rearrangement): broken P1–C2, C3–F4; formed P1–F4, C2–C3; activation energy 41.4 ± 0.6 kcal/mol   reaction energy -20.6 ± 0.6 kcal/mol

COP(C)[C:1](O)([CH3:2])[F:3] → COP(C)[C:1](O)=[CH2:2].[FH:3] (loss of hydrogen fluoride): broken C1–F3, C2–H4; formed F3–H4; activation energy 47.6 ± 0.6 kcal/mol   reaction energy +19.5 ± 0.6 kcal/mol

CO[P:1](C)[C:2](C)(F)[OH:3] → CO[PH:1]C.C[C:2](F)=[O:3] (fragmentation): broken P1–C2, O3–H4; formed P1–H4; activation energy 72.4 ± 0.6 kcal/mol   reaction energy +9.6 ± 0.6 kcal/mol

COP(C)[C:1](F)([CH3:2])[OH:3] → COP(C)[C:1](F)=[CH2:2].[OH2:3] (loss of water): broken C1–O3, C2–H4; formed O3–H4; activation energy 78.3 ± 0.6 kcal/mol   reaction energy +23.7 ± 0.6 kcal/mol

COP(C)[C:1](F)([CH3:2])[OH:3] → COP(C)[C:1](F)=[O:3].[CH4:2] (loss of methane): broken C1–C2, O3–H4; formed C2–H4; activation energy 86.7 ± 0.6 kcal/mol   reaction energy +5.3 ± 0.6 kcal/mol

C[C@H](Cl)[C@@:1]1(C)[CH2:2][O:3][C@@H:4]1Br → Br[CH:4]=[O:3].CC(Cl)[C:1](C)=[CH2:2] (retro-[2+2] cycloaddition): broken C1–C4, C2–O3; activation energy 56.9 ± 0.6 kcal/mol   reaction energy +3.3 ± 0.6 kcal/mol

C[C@]1([C@H:2]([CH3:1])[Cl:3])CO[C@@H]1Br → C[C@]1([CH:2]=[CH2:1])CO[C@@H]1Br.[ClH:3] (loss of hydrogen chloride): broken C1–H4, C2–Cl3; formed Cl3–H4; activation energy 58.0 ± 0.6 kcal/mol   reaction energy +22.5 ± 0.6 kcal/mol

C[C@H:1]([Cl:2])[C@@:3]1(C)CO[C@@H:4]1Br → C[C@@H:1]1[C@@:3](C)([Cl:2])CO[C@@H:4]1Br (rearrangement): broken C1–Cl2, C3–C4; formed C1–C4, Cl2–C3; activation energy 62.7 ± 0.6 kcal/mol   reaction energy -18.5 ± 0.6 kcal/mol

C[C@H](Cl)[C@@]1(C)[CH2:1][O:2][C@@H:3]1[Br:4] → C[C@H](Cl)[C@@](C)([CH2:1][Br:4])[CH:3]=[O:2] (rearrangement): broken C1–O2, C3–Br4; formed C1–Br4; activation energy 63.3 ± 0.7 kcal/mol   reaction energy -15.6 ± 0.6 kcal/mol

C[C@H](Cl)[C@@:1]1(C)[CH2:2][O:3][C@@H:4]1Br → CC(Cl)/[C:1](C)=[CH:4]/Br.[CH2:2]=[O:3] (retro-[2+2] cycloaddition): broken C1–C2, O3–C4; activation energy 70.7 ± 2.1 kcal/mol   reaction energy +14.0 ± 0.6 kcal/mol

CCC[CH:1](O)[CH2:2][B:3](C)O → CCC[C:1](O)=[CH2:2].C[BH:3]O (fragmentation): broken C1–H4, C2–B3; formed B3–H4; activation energy 51.6 ± 0.6 kcal/mol   reaction energy +30.4 ± 0.6 kcal/mol

CCC[CH:1]([OH:2])[CH2:3]B(C)O → CCC/[CH:1]=[CH:3]/B(C)O.[OH2:2] (loss of water): broken C1–O2, C3–H4; formed O2–H4; activation energy 62.6 ± 0.6 kcal/mol   reaction energy +13.4 ± 0.6 kcal/mol

CC[CH2:1][CH:2](CB(C)O)[OH:3] → CC/[CH:1]=[CH:2]/CB(C)O.[OH2:3] (loss of water): broken C1–H4, C2–O3; formed O3–H4; activation energy 63.8 ± 0.6 kcal/mol   reaction energy +14.2 ± 0.6 kcal/mol

CCC[CH:1]([OH:2])[CH2:3]B(C)O → CB(O)[CH3:3].CCC[CH:1]=[O:2] (fragmentation): broken C1–C3, O2–H4; formed C3–H4; activation energy 88.0 ± 0.7 kcal/mol   reaction energy +14.9 ± 0.6 kcal/mol

CC[CH2:1][CH:2](CB(C)O)[OH:3] → CB(O)C[CH:2]=[O:3].CC[CH3:1] (fragmentation): broken C1–C2, O3–H4; formed C1–H4; activation energy 91.1 ± 0.6 kcal/mol   reaction energy +11.7 ± 0.6 kcal/mol

CC[CH2:1]C(O)[CH2:2][B:3](C)O → CC[C@@H:1]([C@H](O)[CH3:2])[B:3](C)O (rearrangement): broken C1–H4, C2–B3; formed C1–B3, C2–H4; activation energy 101.6 ± 0.6 kcal/mol   reaction energy +4.2 ± 0.6 kcal/mol

S=[C:3](Cl)[BH2-:2]OC1=[NH+:1]SSN1 → N1SS[N:1]=C1O[BH2:2].S=[CH:3]Cl (fragmentation): broken N1–H4, B2–C3; formed H4–C3; activation energy 35.6 ± 0.7 kcal/mol   reaction energy +13.5 ± 0.7 kcal/mol

Cl[C:4]([BH2-:3][O:1]C1=[NH+:2]SSN1)=[S:5] → Cl[C:4]1([O:1]C2=[N:2]SSN2)[BH2-:3][SH+:5]1 (rearrangement): broken O1–B3, N2–H6; formed O1–C4, H6–S5, B3–S5; activation energy 42.0 ± 0.7 kcal/mol   reaction energy +27.0 ± 0.7 kcal/mol

ClC(=[S:1])[C:2]1([Br:3])CCC1 → ClC([S:1][Br:3])=[C:2]1CCC1 ([1,3] shift of a group): broken C2–Br3; formed S1–Br3; activation energy 44.2 ± 2.1 kcal/mol   reaction energy +4.3 ± 0.6 kcal/mol

ClC(=[S:1])[C:2]1(Br)CC[CH2:3]1 → ClC1=[C:2](Br)CC[CH2:3][S:1]1 ([1,3] shift of a group): broken C2–C3; formed S1–C3; activation energy 48.5 ± 2.1 kcal/mol   reaction energy -17.6 ± 0.6 kcal/mol

ClC(=[S:1])[C:2]1(Br)C[CH2:4][CH2:3]1 → Cl/C([SH:1])=[C:2](\Br)C[CH:4]=[CH2:3] (rearrangement): broken C2–C3, C4–H5; formed S1–H5; activation energy 48.9 ± 2.1 kcal/mol   reaction energy +4.9 ± 0.6 kcal/mol

S=C(Cl)[C:1]1([Br:2])C[CH2:4][CH2:3]1 → S=C(Cl)[C:1]1([CH2:3][Br:2])C[CH2:4]1 (rearrangement): broken C1–Br2, C3–C4; formed C1–C4, Br2–C3; activation energy 61.6 ± 0.6 kcal/mol   reaction energy -0.1 ± 0.6 kcal/mol

S=[C:1]([Cl:2])[C:3]1(Br)CC[CH2:4]1 → S=[C:1]1[C:3](Br)([Cl:2])CC[CH2:4]1 (rearrangement): broken C1–Cl2, C3–C4; formed C1–C4, Cl2–C3; activation energy 73.6 ± 0.6 kcal/mol   reaction energy -16.5 ± 0.6 kcal/mol

S=C(Cl)C1(Br)[CH2:1][CH2:2][CH2:3]1 → S=C(Cl)C(Br)([CH3:1])[CH:3]=[CH2:2] (rearrangement): broken C1–C2, C3–H4; formed C1–H4; activation energy 84.3 ± 2.1 kcal/mol   reaction energy -0.7 ± 0.6 kcal/mol